Calculated relative energies of isomers, kcal/mol (gas phase, no zero-point energy; best shapes found; machine-learned potential, ±0.8 kcal/mol)

| isomer | energy |
|---|---|
| C[C@]1(O)CCC[C@H]1N | 0.0 |
| CCCC(N)C(C)=O | 5.6 |
| CCCC(C)(O)C=N | 12.6 |

---

| isomer | energy |
|---|---|
| C=C(CC)C1(C)CCCNS1 | 0.0 |
| CC[C@]1(C)N2CCC[C@]1(C)S2 | 7.2 |
| C=NSC(C)(CC)C(=C)CC | 14.4 |
| C=C(CC)C(=C)SNCCC | 16.1 |
| C=CCNS/C(C)=C(\C)CC | 18.1 |

---

| isomer | energy |
|---|---|
| O=C=C(Br)C1=NCCO1 | 0.0 |
| C=C/N=C(\O)C(Br)=C=O | 7.8 |
| O=C=C(Br)C(=O)N1CC1 | 13.0 |

---

| isomer | energy |
|---|---|
| C=CC(C)(N)C=C=N | 0.0 |
| C=CC(C)(N)C#CN | 12.0 |
| C[C@H]1C(=C=N)[C@]1(C)N | 12.7 |

---

| isomer | energy |
|---|---|
| O=C1ONCN=C1O | 0.0 |
| C=NC(=O)C(=O)ON | 12.6 |
| C=NC1(O)NOC1=O | 19.8 |

---

| isomer | energy |
|---|---|
| CC(=O)Nc1c[n+](C)[c-]n1C | 0.0 |
| CC1=N[C@H]2[C@@H](O1)N(C)[C]N2C | 9.4 |
| C=C(O)Nc1c[n+](C)[c-]n1C | 24.5 |
| CC(=O)N1[C@H]2[C@@H]1N(C)[C]N2C | 36.6 |
| CC(=O)[N-]C1=CN(C)[C][NH+]1C | 44.4 |
| CC(=O)NC1[C]N(C)[C]N1C | 44.9 |